Easiest reactions found, calculated (gas phase, electronic energies; reactants and products apart; closed-shell steps only)

CSC(C)CC(C)C
  C/C=C\C(C)C.CS   ΔE 24 ± 1 kcal/mol   barrier 68 ± 1 kcal/mol  (loss of methanethiol)
  C=CCC(C)C.CS   ΔE 24 ± 1 kcal/mol   barrier 71 ± 1 kcal/mol  (loss of methanethiol)
  CSCCCC(C)C   ΔE 2 ± 1 kcal/mol   barrier 96 ± 1 kcal/mol

* * *

CC(C)ON=O
  CC(C)=O.N=O   ΔE 9 ± 2 kcal/mol   barrier 41 ± 1 kcal/mol  (loss of acetone)
  C=CC.O=NO   ΔE 20 ± 1 kcal/mol   barrier 55 ± 1 kcal/mol  (loss of propene)
  CC=O.CN=O   ΔE 12 ± 1 kcal/mol   barrier 65 ± 1 kcal/mol  (loss of acetaldehyde)

* * *

N[C@H]1C(=O)C2=C[C@H]2[C@H]1Br
  N[C@H]1C(=C=O)C=C[C@H]1Br   ΔE -45 ± 1 kcal/mol   barrier 18 ± 1 kcal/mol
  N=C[C@H](Br)[C@@H]1CC1=C=O   ΔE -12 ± 1 kcal/mol   barrier 40 ± 1 kcal/mol
  O[C@@]12N[C@@H]1[C@H](Br)[C@@H]1C=C12   ΔE 30 ± 1 kcal/mol   barrier 68 ± 1 kcal/mol

* * *

C=C=C=C(N=O)NO
  C=C=C/C(N=O)=[NH+]\[O-]   ΔE -17 ± 1 kcal/mol   barrier 28 ± 1 kcal/mol  ([1,4] hydrogen shift)
  C=C=C=C(N=O)[NH2+][O-]   ΔE 30 ± 1 kcal/mol   barrier 54 ± 1 kcal/mol  ([1,2] hydrogen shift)
  CC#C/C(N=O)=N/O   ΔE -15 ± 2 kcal/mol   barrier 54 ± 2 kcal/mol  ([1,5] hydrogen shift)

* * *

CC1(C)OC(S)ON(F)O1
  CC(C)=O.O=CS.O=NF   ΔE -30 ± 1 kcal/mol   barrier 19 ± 1 kcal/mol
  CC(C)(O)ON(F)OC=S   ΔE 1 ± 1 kcal/mol   barrier 42 ± 1 kcal/mol
  CC(C)(OC=S)ON(O)F   ΔE 0 ± 1 kcal/mol   barrier 44 ± 1 kcal/mol

* * *

CCCC(C)OS(=O)(=O)O
  CCCC(C)[OH+]S(=O)(=O)[O-]   ΔE 15 ± 1 kcal/mol   barrier 37 ± 1 kcal/mol  ([1,3] hydrogen shift)
  C/C=C/CC.O=S(=O)(O)O   ΔE 19 ± 1 kcal/mol   barrier 41 ± 1 kcal/mol
  C/C=C\CC.O=S(=O)(O)O   ΔE 20 ± 1 kcal/mol   barrier 42 ± 1 kcal/mol
  C=CCCC.O=S(=O)(O)O   ΔE 21 ± 1 kcal/mol   barrier 50 ± 1 kcal/mol
  CCCC1(C)OS1(=O)(O)O   ΔE 57 ± 1 kcal/mol   barrier 83 ± 1 kcal/mol
  CCC1C(C)OS1(=O)(O)O   ΔE 48 ± 1 kcal/mol   barrier 86 ± 1 kcal/mol
  C[C@H]1C[C@H](C)S(=O)(=O)O1.O   ΔE 5 ± 1 kcal/mol   barrier 99 ± 1 kcal/mol  (loss of water)

* * *

CC(CCc1ccccc1)OS(C)(=O)=O
  C=CCCc1ccccc1.CS(=O)(=O)O   ΔE 20 ± 1 kcal/mol   barrier 42 ± 1 kcal/mol
  C=S(=O)(O)OC(C)CCc1ccccc1   ΔE 50 ± 1 kcal/mol   barrier 69 ± 1 kcal/mol  ([1,3] hydrogen shift)

* * *

C=CC.N[C@H]1C2=C[C@@H]21
  CCC[C@H]1C2=C(N)[C@H]21   ΔE -31 ± 1 kcal/mol   barrier 22 ± 1 kcal/mol  (addition)
  CC(C)[C@H]1C2=C(N)[C@H]21   ΔE -33 ± 1 kcal/mol   barrier 23 ± 1 kcal/mol  (addition)

* * *

FC1(Cl)C2=C1C2.O=C1N=CC=N1
  OC1([C@]23C=C2[C@@]3(F)Cl)N=CC=N1   ΔE -31 ± 1 kcal/mol   barrier 27 ± 1 kcal/mol  (addition)

* * *

C=C1C=CC1F.[BH2-]1C2S[S+]12
  C=C1CC([BH-]2C3S[S+]23)C1F   ΔE -35 ± 1 kcal/mol   barrier 0 ± 1 kcal/mol
  C=C1C(F)C2C1[S+]2C1[BH2-]S1   ΔE 1 ± 1 kcal/mol   barrier 35 ± 2 kcal/mol

* * *

c1csc(-c2cnco2)c1
  C=C=CC(=S)c1cnco1   ΔE 46 ± 1 kcal/mol   barrier 107 ± 1 kcal/mol

* * *

CC(CS)OS(C)(=O)=O
  C=CCS.CS(=O)(=O)O   ΔE 19 ± 1 kcal/mol   barrier 41 ± 1 kcal/mol
  C/C=C\S.CS(=O)(=O)O   ΔE 17 ± 1 kcal/mol   barrier 41 ± 1 kcal/mol
  CC1CSS(C)(=O)(O)O1   ΔE 37 ± 1 kcal/mol   barrier 46 ± 1 kcal/mol
  C/C=C/S.CS(=O)(=O)O   ΔE 17 ± 1 kcal/mol   barrier 56 ± 1 kcal/mol
  C=S(=O)(O)OC(C)CS   ΔE 47 ± 1 kcal/mol   barrier 69 ± 1 kcal/mol  ([1,3] hydrogen shift)
  C=S.CCOS(C)(=O)=O   ΔE 29 ± 1 kcal/mol   barrier 84 ± 1 kcal/mol